Easiest reactions found, calculated (gas phase, no zero-point energy; products apart; closed-shell steps only; from a machine-learned potential, ±0.7 kcal/mol)

reaction, barrier, reaction energy (kcal/mol)
OCCc1nccc(Cl)n1 -> C=Cc1nccc(Cl)n1.O | 61 | 12
OCCc1nccc(Cl)n1 -> O[C@@H]1C[C@@]12N=CCC(Cl)=N2 | 78 | 36
OCCc1nccc(Cl)n1 -> C=O.Cc1nccc(Cl)n1 | 94 | 20
OCCc1nccc(Cl)n1 -> ClC1=NC2=NCC1OCC2 | 115 | 56